Calculated relative energies of isomers, kcal/mol (gas phase, electronic energies; best shapes found)

isomer,energy
C/N=C(C)/C=N\C=N/N,0.0
CN/C(C)=C/N=C\N=N,2.5 ± 0.7
C/N=C(\C)C/N=C\N=N,8.8 ± 0.6
C=C(CNC=[N+]=N)[N-]C,45.6 ± 2.1

---

isomer,energy
CC1(C#N)C=C(N)CC1,0.0
CCC(C)(C#N)C=C=N,25.5 ± 0.6
CCC(C)(C#N)C#CN,37.6 ± 0.6
CCC1(C)C(=N)C1=C=N,65.4 ± 0.6

---

isomer,energy
CC[C@]12C[C@H](C)C1=NO[SiH2]2,0.0
C=C1CC([SiH3])(CC)/C1=N/O,32.1 ± 2.1
C=CCC([SiH3])(C#[N+][O-])CC,41.1 ± 2.1
C=C(C)/C(N=O)=C(\[SiH3])CC,41.6 ± 2.1
CCC1([SiH3])CC(C)=C1N=O,45.7 ± 2.1

---

isomer,energy
C=CC(C)(C=C=O)CO,0.0
C#COC/C=C(/C)CO,39.6 ± 0.4
C#COCCC1(C)CO1,46.5 ± 0.4

---

isomer,energy
C=NCCC=C(C)C,0.0
C=CC(C)(C)CN=C,2.1 ± 0.6
C=N[C@H]1[C@H](C)C1(C)C,4.6 ± 0.6
[CH]NCC(C)(C)C=C,36.9 ± 0.6

---

isomer,energy
CC1(C)BC[SiH2]CC1,0.0
BC1[SiH2]CCC1(C)C,9.3 ± 0.6
CC1(C)CB[SiH2]CC1,16.6 ± 0.6
CC[SiH2]BC=C(C)C,27.9 ± 0.6
CB[SiH2]CC=C(C)C,31.2 ± 0.6